[1,2] hydrogen shift: 12 computed examples (electronic energies, gas phase; closed-shell steps only; ±0.03 eV)

(reaction energy; eV)
C=C1C(C)=NPC1C>>C=C1[C-](C)[NH+]=PC1C  +0.62
C[C@H]1C(=C=CN)N=NC[C@H]1O>>C[C@H]1C(=C=CN)[N-][NH+]=C[C@H]1O  +0.36
CC(C)(N)C1=CCNC1=S>>CC(C)(N)C1=C([S-])[NH2+]C=C1  +1.54
CC1=C(Br)N(C)CC=N1>>CC1=NCC=[N+](C)[C-]1Br  +0.70
CC(C)(N)C1=CCNC1=S>>CC(C)(N)C1=C([S-])[NH+]=CC1  +1.27
C[C@H]1C(=S)[C@@H](N)C[C@@H]1Cl>>C[C@@H]1[C@@H](Cl)CC(=[NH2+])[C@@H]1[S-]  +0.69
CC1(C)CCC(O)=CS1>>CC1(C)CCC(O)[C]S1  +2.00
O=C(O)C1=CCNC1>>[O-]/C(O)=C1/CC=[NH+]C1  +1.72
C=C(C)CN(C)CS>>C=C(C)C[NH+](C)[CH-]S  +2.26
C=NC/C(=C(\C)Cl)C(C)(C)C>>C=[NH+][CH-]/C(=C(\C)Cl)C(C)(C)C  +0.94
O/N=C1\CBOC1=S>>O=[NH+]C1=C([S-])OBC1  +0.14
O=C=C1[C@@H]2B[C@H]12>>[O+]#CC1=C2[BH2-]C21  +1.87